[1,4] hydrogen shift: 12 computed examples (gas phase, electronic energies; closed-shell steps only; machine-learned potential)

(reaction energy; kcal/mol)
N#CN(S)SCN>>N=C=[N+]([S-])SCN  +24.1 ± 0.5
CN(N)C1=CN(N)N1>>CN(N)C1C=[N+]([NH-])N1  +10.6 ± 0.6
NC(=O)C1=CCN1N>>N=[N+]1CC/C1=C(/N)[O-]  -3.1 ± 0.6
O=C=C=CNO>>O=C=C/C=[NH+]\[O-]  -8.8 ± 0.4
CC1=CP(C)C1(C)Cl>>C=P1=C[C@H](C)[C@@]1(C)Cl  +44.6 ± 0.6
C=CC(=C)N(CCS)OC>>C=C[C-](C)/[N+](=C/CS)OC  +25.4 ± 0.7
C=C(S)C(=O)OC>>C=[O+][C-](O)C(=C)S  +69.0 ± 2.1
CO/C(F)=C(\CC1CC1)OC>>[CH2-]/[O+]=C(/CC1CC1)C(F)OC  +40.2 ± 0.8
C#CN1NCOC1C>>C=[C-][N+]1=NCOC1C  +10.6 ± 0.6
CCOC(C)=C(Cl)Cl>>C/C=[O+]/[C-](C)C(Cl)Cl  +43.0 ± 0.6
C#CCC(=C)NN>>C#CC/C(C)=[NH+]/[NH-]  +12.2 ± 0.5
S=NC1(Cl)CCO1>>[S-]NC1(Cl)CC=[O+]1  +24.5 ± 2.1